Calculated barriers (gas phase, no zero-point energy; closed-shell steps only)

Reactant: C#C/C(C)=C/NO
Product: C#CC(=C)C=N.O
Barrier: 175 ± 9 kJ/mol

Reactant: C#C/C(C)=C/NO
Product: C=C=C(C)/C=N\O
Barrier: 336 ± 2 kJ/mol

Reactant: CSN(C)C(C)NN
Product: C=S.CNC(C)NN
Barrier: 235 ± 2 kJ/mol

Reactant: CSN(C)C(C)NN
Product: C/C=N\N.CNSC
Barrier: 238 ± 2 kJ/mol

Reactant: CSN(C)C(C)NN
Product: C.CSN(C)/C=N/N
Barrier: 365 ± 9 kJ/mol

Reactant: C=CCC(S)(Cl)SNC
Product: C=CCC(=S)SNC.Cl
Barrier: 129 ± 3 kJ/mol

Reactant: C=CCC(S)(Cl)SNC
Product: C=CC.CNSC(=S)Cl
Barrier: 165 ± 3 kJ/mol

Reactant: C=CCC(S)(Cl)SNC
Product: CNS[C@]1(Cl)C[C@H](C)S1
Barrier: 214 ± 9 kJ/mol

Reactant: C=CCC(S)(Cl)SNC
Product: C=C/C=C(\Cl)SNC.S
Barrier: 254 ± 3 kJ/mol

Reactant: CCCC(C)(CC)C(C)=N
Product: C.CCCC(C)(C#N)CC
Barrier: 409 ± 3 kJ/mol

Reactant: CCCC(C)(CC)C(C)=N
Product: CC#N.CCCC(C)CC
Barrier: 419 ± 3 kJ/mol

Reactant: FN(Cl)/N=N/SN1CCC1
Product: C1=NCC1.FN(Cl)NN=S
Barrier: 189 ± 3 kJ/mol

Reactant: C=CN(S)O/C=C(/C)S
Product: C=C/N=[SH]\C(C)(S)C=O
Barrier: 30 ± 3 kJ/mol

Reactant: C=CN(S)O/C=C(/C)S
Product: C=CN(S)C(C)(S)C=O
Barrier: 46 ± 3 kJ/mol

Reactant: C=C(N)/C(F)=C/CNN
Product: C=C(N)/C(F)=C/C=N.N
Barrier: 249 ± 3 kJ/mol

Reactant: C=C(N)/C(F)=C/CNN
Product: CC(=N)/C(F)=C/CNN
Barrier: 277 ± 3 kJ/mol

Reactant: C=C(N)/C(F)=C/CNN
Product: N=C1CC1(F)CCNN
Barrier: 298 ± 9 kJ/mol

Reactant: C=C(N)/C(F)=C/CNN
Product: [CH-]=C([NH3+])/C(F)=C/CNN
Barrier: 326 ± 3 kJ/mol

Reactant: CC[C@](O)(S)[C@@H](O)CO
Product: CCC(=S)C(O)CO.O
Barrier: 162 ± 3 kJ/mol

Reactant: CC[C@](O)(S)[C@@H](O)CO
Product: CCC(=O)C(O)CO.S
Barrier: 187 ± 3 kJ/mol

Reactant: CC[C@](O)(S)[C@@H](O)CO
Product: CC/C(O)=C(/O)CO.S
Barrier: 231 ± 3 kJ/mol

Reactant: CC[C@](O)(S)[C@@H](O)CO
Product: C/C=C(/S)C(O)CO.O
Barrier: 302 ± 3 kJ/mol

Reactant: CC[C@](O)(S)[C@@H](O)CO
Product: C=C(O)C(O)(S)CC.O
Barrier: 312 ± 3 kJ/mol

Reactant: CC[C@](O)(S)[C@@H](O)CO
Product: CCC(O)(S)/C=C/O.O
Barrier: 322 ± 3 kJ/mol